Loss of hydrogen sulfide, calculated (gas phase, electronic energies; closed-shell steps only)

(barrier; eV)
CC1(S)C=C1CN | CC1=CC/1=C\N.S | 2.00 ± 0.02
CC(O)(S)CC1CC1 | CC(=O)CC1CC1.S | 2.01 ± 0.03
COC[C@@](C)(S)[C@@H](O)S | COCC(C)(S)C=O.S | 2.11 ± 0.03
CC=C=C(C)NS | CC#CC(C)=N.S | 2.18 ± 0.09
C/N=C1/COC1(S)OC | C=NC1=C(OC)OC1.S | 2.21 ± 0.03
C[C@@H](N)[C@@](O)(S)CO | CC(N)C(=O)CO.S | 2.26 ± 0.03
C[C@@H]1OCCN[C@@]1(N)S | CC1OCCN=C1N.S | 2.43 ± 0.03
CS[C@@H](S)[C@H](N)[C@](C)(Cl)CN | CS/C=C(/N)C(C)(Cl)CN.S | 2.73 ± 0.03
COC(=O)C(C)(C)S | C=C(C)C(=O)OC.S | 2.83 ± 0.03
CN[C@@H]1CNC[C@@H]1C(S)S | CNC1CNC/C1=C/S.S | 2.86 ± 0.09
CC(C)(S)C(O)O | C=C(C)C(O)O.S | 2.90 ± 0.02
C[C@H](O)OC(C)(C)[C@@H](C)S | C=CC(C)(C)OC(C)O.S | 3.00 ± 0.03